Calculated relative energies of isomers, kcal/mol (electronic energies, gas phase; best shapes found; from a machine-learned potential, ±0.6 kcal/mol)

| isomer | energy |
|---|---|
| [OH+]=C/N=C/C=C\CCl | 0.0 |
| OC[N+]#C/C=C\CCl | 3.3 |
| [OH+]=CN=C=CCCCl | 11.3 |
| OC[NH+]=C=C/C=C\Cl | 14.9 |
| [OH2+]CN=C=C=CCCl | 53.8 |